Calculated reaction energies (gas phase, no zero-point energy; reactants and products apart; closed-shell steps only; ±3 kJ/mol)

reaction, reaction energy (kJ/mol)
C/C=C(\C)CNC(C)C >> CC(C)N1C[C@H](C)[C@H]1C  13
C/C=C(\C)CNC(C)C >> C[C@H]1CNC(C)(C)[C@@H]1C  -71
C/C=C(\C)CNC(C)C >> CC[C@]1(C)CN[C@H](C)C1  -62
CCC(N)N1CCCC1 >> C/C=C/N1CCCC1.N  58
CCC(N)N1CCCC1 >> CC.N=CN1CCCC1  31
CN(N)CC=O.ONCC=C=S >> CN(N)CC(O)SC#CCNO  -18
CC1C=C(F)C1(N)N >> C/C=C/C(F)=C(N)N  -61
CC1C=C(F)C1(N)N >> CC1=C[C-](F)C1(N)[NH3+]  256
C/N=C(\O)C12[CH-][S+]1O2.CCN1SS1 >> CC[N+]1([S-])SN(C)C(O)=C2OSC21  31
CCC1NSCC(=O)O1 >> C/C=C/NSCC(=O)O  25
CCC1NSCC(=O)O1 >> CCC(=N)OC(=O)CS  -11
CCC1NSCC(=O)O1 >> CCC(=O)NSCC=O  15
CCC1NSCC(=O)O1 >> CC[C@H]1O[C@]2(O)CSN12  147